Calculated reactions, lowest barriers found (electronic energies, gas phase; relative to separate molecules; ±1.1 kcal/mol)

Reactions of C#COC(C)=S.Cn1osn(S)cc1N
1. CC(=S)O/C=C/C1C(=N)N(C)OSN1S; ΔE = -58.1 kcal/mol   barrier 22.4 kcal/mol
2. C#COC(C)(S)Sn1cc(N)n(C)os1; ΔE = -12.7 kcal/mol   barrier 34.0 kcal/mol